Easiest reactions found, calculated (gas phase, electronic energies; reactants and products apart; machine-learned potential)

# CCC(C)(C)CC(O)O

| product | barrier (kJ/mol) | reaction energy (kJ/mol) |
|---|---|---|
| CCC(C)(C)CC=O.O | 194 ± 2 | +40 ± 2 |
| CCC(C)(C)/C=C\O.O | 297 ± 2 | +80 ± 2 |
| CCC(C)(C)C.O=CO | 340 ± 2 | -3 ± 2 |
| CCC(C)(C)C(O)CO | 456 ± 2 | +30 ± 2 |


# CC/C=C/NO.CS/C(C)=C/S

| product | barrier (kJ/mol) | reaction energy (kJ/mol) |
|---|---|---|
| CC[C@@H](/C=N/O)[C@@](C)(CS)SC | 110 ± 4 | -145 ± 4 |
| CCC(CNO)S/C=C(\C)SC | 204 ± 4 | -99 ± 4 |